Easiest reactions found, calculated (gas phase, electronic energies; reactants and products apart; closed-shell steps only; from a machine-learned potential)

Start: CC(C(=N)N)N(C)SN

| product | barrier (eV) | reaction energy (eV) |
|---|---|---|
| CNC(C)C(=N)N.N=S | 2.31 ± 0.03 | 1.56 ± 0.03 |
| CC(C#N)N(C)SN.N | 2.81 ± 0.03 | 0.55 ± 0.03 |
| C/C=N\C.N=C=N.[NH3+][S-] | 3.55 ± 0.03 | 2.46 ± 0.03 |

Start: C=C(/C=C/C)CF

| product | barrier (eV) | reaction energy (eV) |
|---|---|---|
| CC1C=C(CF)C1 | 1.93 ± 0.02 | 0.47 ± 0.02 |
| C=C/C=C(\C)CF | 3.19 ± 0.02 | -0.01 ± 0.02 |
| C=C/C=C(/C)CF | 3.80 ± 0.02 | 0.03 ± 0.02 |

Start: C=C1BOCC1(C)N

| product | barrier (eV) | reaction energy (eV) |
|---|---|---|
| C=C=C(C)COBN | 2.29 ± 0.02 | -0.11 ± 0.03 |
| C=C1[BH2-][O+]=CC1(C)N | 2.88 ± 0.02 | 1.65 ± 0.02 |
| C=C1BOC=C1C.N | 3.12 ± 0.02 | 0.46 ± 0.02 |
| C[C@]12BOC[C@@]1(C)N2 | 3.17 ± 0.02 | 0.34 ± 0.02 |
| C=C1BOCC1=C.N | 3.19 ± 0.02 | 0.68 ± 0.02 |
| C=C(B=O)C(C)(C)N | 4.00 ± 0.03 | -0.63 ± 0.02 |
| C=CBOCC(C)=N | 4.26 ± 0.02 | 0.43 ± 0.02 |
| C=C(BOC)C(C)=N | 4.30 ± 0.02 | 0.45 ± 0.02 |

Start: O[C@]1(Br)OC[C@H](S)O1

| product | barrier (eV) | reaction energy (eV) |
|---|---|---|
| Br.O=C1OCC(S)O1 | 0.48 ± 0.02 | -0.30 ± 0.03 |
| O=C(O)OCC(S)Br | 1.36 ± 0.03 | -0.89 ± 0.02 |
| O=C(Br)OCC(O)S | 1.92 ± 0.02 | -0.25 ± 0.02 |
| OC(O)(Br)OCC=S | 1.94 ± 0.02 | 0.39 ± 0.02 |
| O=C(Br)OC(S)CO | 1.95 ± 0.02 | -0.22 ± 0.02 |

Start: O=C=C(Br)N1C(=O)C1O

| product | barrier (eV) | reaction energy (eV) |
|---|---|---|
| O=C1O/C(=C/O)N=C1Br | 0.37 ± 0.03 | -2.44 ± 0.03 |
| O=C=C(Br)/N=C(/O)C=O | 0.52 ± 0.03 | -1.20 ± 0.03 |
| O=C=C(Br)/N=C/O.[C-]#[O+] | 0.95 ± 0.03 | -1.37 ± 0.03 |

Start: COC(F)C(=O)CN

| product | barrier (eV) | reaction energy (eV) |
|---|---|---|
| CO[C@H](F)[C@@]1(O)CN1 | 2.67 ± 0.02 | 0.75 ± 0.02 |
| C=O.NC/C(O)=C\F | 2.96 ± 0.02 | 1.19 ± 0.02 |
| C=O.NC/C(O)=C/F | 2.98 ± 0.03 | 1.14 ± 0.02 |
| COC(F)/C(O)=C\N | 3.14 ± 0.02 | 0.35 ± 0.02 |
| C=N.COC(F)[C]O | 3.16 ± 0.02 | 3.58 ± 0.02 |
| CO/C(F)=C(\O)CN | 3.35 ± 0.02 | 0.59 ± 0.02 |

Start: CO[C@H]([SiH3])C1=CC[C@@H]1C

| product | barrier (eV) | reaction energy (eV) |
|---|---|---|
| C=C/C(=C/C)C([SiH3])OC | 1.46 ± 0.03 | -0.34 ± 0.03 |
| C=C/C(=C\C)C([SiH3])OC | 1.79 ± 0.03 | -0.35 ± 0.03 |
| C=O.CC1CC/C1=C/[SiH3] | 1.94 ± 0.03 | 0.14 ± 0.03 |
| CO[SiH2]CC1=CCC1C | 2.18 ± 0.03 | -1.88 ± 0.03 |

Start: NC(=S)N1CN(F)C1

| product | barrier (eV) | reaction energy (eV) |
|---|---|---|
| N=C(S)N1CN(F)C1 | 1.77 ± 0.02 | 0.70 ± 0.02 |
| N=C([S-])[NH+]1CN(F)C1 | 1.97 ± 0.02 | 1.14 ± 0.02 |
| C=NF.NC1=NCS1 | 1.98 ± 0.03 | 0.57 ± 0.02 |
| F.NC(=S)N1C=NC1 | 2.15 ± 0.03 | -1.55 ± 0.02 |
| C=NC(N)=S.C=NF | 2.26 ± 0.03 | 0.30 ± 0.02 |

Start: CC(N)NC#N

| product | barrier (eV) | reaction energy (eV) |
|---|---|---|
| CC=N.N=C=N | 1.49 ± 0.02 | 0.89 ± 0.02 |
| CC([NH3+])N=C=[N-] | 1.85 ± 0.02 | 1.48 ± 0.02 |
| C=CN.N=C=N | 1.98 ± 0.02 | 1.02 ± 0.02 |
| CC1NC(=N)N1 | 3.72 ± 0.02 | 0.34 ± 0.02 |

Start: C#CC(C)(C)/C(=C/F)C(C)C

| product | barrier (eV) | reaction energy (eV) |
|---|---|---|
| C=C=C(C)C.CC(C)=C=CF | 2.88 ± 0.03 | 1.41 ± 0.03 |
| C=C1CC(C)/C(=C\F)C1(C)C | 3.51 ± 0.03 | -1.38 ± 0.03 |
| C=C=C(C)C.CC(C)C#CF | 3.80 ± 0.04 | 2.09 ± 0.03 |

Start: CPCC1CO1.ON/C=C/F

| product | barrier (eV) | reaction energy (eV) |
|---|---|---|
| CPCC1CO1.O/N=C/CF | 1.81 ± 0.09 | -0.63 ± 0.03 |
| CP(C[C@H]1CO1)[C@@H](F)C=N.O | 1.92 ± 0.03 | -2.27 ± 0.03 |

Start: C#COC1(S)CCN1

| product | barrier (eV) | reaction energy (eV) |
|---|---|---|
| C=C=O.SC1=NCC1 | 0.45 ± 0.02 | -0.92 ± 0.02 |
| C=C=O.S=C1CCN1 | 0.47 ± 0.03 | -1.48 ± 0.03 |
| C#COC(=S)CCN | 1.32 ± 0.02 | -0.52 ± 0.02 |